Isomers by computed energy, kcal/mol (electronic energies, gas phase; best shapes found; from a machine-learned potential, ±0.7 kcal/mol)

CC#C[C@]1(F)[C@H](C)N1OC < C=C=C=C(F)C(C)NOC < CC#C[C@]1(F)C[C@@H]1NOC < CC#C[C@]1(F)C[C@H]1NOC
0.0, 0.5, 1.2, 2.1

CC(=O)[C@@H]1C[C@H](O)PS1 < C[C@H]1SP[C@@H](O)CC1=O < CC(=S)PC(O)CC=O < C[C@]12O[C@@H]1C[C@H](O)PS2
0.0, 2.2, 32.3, 55.5

C=C(C)c1cc(S)on1 < C/C=C/c1cc(S)on1 < C=CCc1cc(S)on1 < Sc1cc(C2CC2)no1 < S=C1CC(C2CC2)=NO1 < S=c1cc(C2CC2)[nH]o1 < C=C/C=C1/C=C(S)ON1 < SC1=C=C(C2CC2)NO1
0.0, 0.6, 2.8, 8.0, 12.4, 15.3, 25.9, 63.1

C[C@@]1(N)S[C@@]2(Cl)CO[C@@]12Br < COC(Br)(C(C)=N)C(=S)Cl < CC(=N)[C@]1(Br)OC[C@@]1(S)Cl
0.0, 2.8, 3.3

CC(=O)NC1=NO[SiH2]C=C1 < CC(=O)Nc1cc([SiH3])on1 < C/C(O)=N\c1cc([SiH3])on1 < CC(=O)/N=c1\cc([SiH3])o[nH]1 < C=C(O)Nc1cc([SiH3])on1
0.0, 11.3, 22.1, 33.8, 35.4

NC(=O)Cc1ccccc1 < N=C(O)Cc1ccccc1 < N/C(O)=C\c1ccccc1 < O=C1CC2=CC=CCC2N1 < O=C1CC2=CCC=CC2N1 < NC(=O)C=C1C=CCC=C1 < O=C1C[C@H]2C=CC=C[C@@H]2N1 < N=C1C[C@H]2C=CC=C[C@@H]2O1
0.0, 11.0, 20.3, 21.7, 24.8, 26.0, 28.3, 44.5

COC(=O)c1cc(CC(=O)O)no1 < COC(=O)c1cc(C=C(O)O)no1 < COC(=O)C1=C/C(=C\C(=O)O)NO1
0.0, 12.9, 21.3

CC(=O)c1cc(F)no1 < C=C(O)c1cc(F)no1 < CC(=O)C1=C=C(F)NO1 < C=C([O-])c1cc(F)[nH+]o1
0.0, 9.8, 56.9, 61.7

CNCCC1NCC1=O < CNCCC1NC=C1O < CNCC[C@H]1N2C[C@]12O
0.0, 16.9, 28.8

NC(=O)COC(F)(F)F < NCC(=O)OC(F)(F)F < N=C(O)COC(F)(F)F < N/C(O)=C\OC(F)(F)F
0.0, 6.5, 12.2, 24.8